Computed reactions, easiest found (gas phase, no zero-point energy; relative to separate molecules; ±0.8 kcal/mol)

reaction, barrier, reaction energy (kcal/mol)
C#COC=S.O=C=CC1=NNN1>>O=C1C=C2NNN2C=C1OC=S,23.7,-67.2